Calculated relative energies of isomers, kJ/mol (gas phase, no zero-point energy; best shapes found; ±3 kJ/mol)

C[C@H]1CNC(=S)[C@@]1(C)CF  0
C[C@H]1CN=C(S)[C@@]1(C)CF  51
C[C@@H](C=N)[C@@](C)(C=S)CF  144
C[C@]12C[NH2+][C@@]1([S-])[C@@]2(C)CF  274

CC(=[NH2+])C=C(C)C  0
CC1(C)C=C([NH3+])C1  139
CC(C)(C)C=C=[NH2+]  148